Calculated reactions (electronic energies, gas phase; relative to separate molecules; closed-shell steps only)

reactant: C[C@H]1C[C@H]1C(F)(F)C=S
product: C=C(C)CC(F)(F)C=S
barrier: 68.3 ± 0.7 kcal/mol

reactant: CC1CC1=O.CC1CSSN1
product: C=C(C)C=O.CC1CSSN1
barrier: 56.8 ± 0.8 kcal/mol

reactant: CC(C)=C(Cl)C(C)(F)Cl
product: C=C(C)/C(Cl)=C(\C)F.Cl
barrier: 44.9 ± 0.6 kcal/mol

reactant: CC(C)=C(Cl)C(C)(F)Cl
product: C=C(F)C(Cl)=C(C)C.Cl
barrier: 45.4 ± 0.6 kcal/mol

reactant: CC(C)=C(Cl)C(C)(F)Cl
product: CC1(C)C(C)(F)C1(Cl)Cl
barrier: 58.4 ± 0.8 kcal/mol

reactant: CC(C)=C(Cl)C(C)(F)Cl
product: C=C(C)/C(Cl)=C(/C)Cl.F
barrier: 62.3 ± 0.7 kcal/mol

reactant: CC(C)=C(Cl)C(C)(F)Cl
product: C=C(Cl)C(Cl)=C(C)C.F
barrier: 64.7 ± 0.6 kcal/mol

reactant: CC(C)=C(Cl)C(C)(F)Cl
product: C/C(Cl)=C(\Cl)C(C)(C)F
barrier: 64.9 ± 0.6 kcal/mol

reactant: CNN1C(=O)[SiH2]C1F
product: CN/N=C/[SiH2]F.[C-]#[O+]
barrier: 28.0 ± 0.6 kcal/mol

reactant: CNN1C(=O)[SiH2]C1F
product: C=N.OC1=NC(F)[SiH2]1
barrier: 60.2 ± 0.6 kcal/mol

reactant: CNN1C(=O)[SiH2]C1F
product: C[NH2+]N1C(=O)[SiH2][C-]1F
barrier: 68.8 ± 0.6 kcal/mol

reactant: CNN1C(=O)[SiH2]C1F
product: CNN1C(O)=[SiH]C1F
barrier: 84.0 ± 0.6 kcal/mol

reactant: C/C(O)=C(\S)N(N)O
product: CC(=O)/C(S)=N/N.O
barrier: 10.6 ± 0.6 kcal/mol

reactant: C/C(O)=C(\S)N(N)O
product: CC(=O)/C(S)=N/O.N
barrier: 26.9 ± 0.6 kcal/mol

reactant: C/C(O)=C(\S)N(N)O
product: CC(O)(O)/C(S)=N/N
barrier: 37.4 ± 0.6 kcal/mol

reactant: C/C(O)=C(\S)N(N)O
product: C/C(O)=C(\S)N=N.O
barrier: 37.8 ± 0.6 kcal/mol

reactant: CC1(C)C[SiH2]SC1(Br)Br
product: CC1(C)C[SiH2][S+](Br)[C-]1Br
barrier: 30.4 ± 0.6 kcal/mol

reactant: CC1(C)C[SiH2]SC1(Br)Br
product: Br.CC1(C)C[SiH]=[S+][C-]1Br
barrier: 49.5 ± 0.6 kcal/mol

reactant: CC1(C)C[SiH2]SC1(Br)Br
product: CC1C[SiH2]SC(Br)(Br)C1
barrier: 104.2 ± 0.8 kcal/mol

reactant: O=COC1C(=S)OCN1Br
product: O=COSC1=CN(Br)CO1
barrier: 44.3 ± 0.8 kcal/mol

reactant: O=COC1C(=S)OCN1Br
product: O=CO[C@H]1N[C@H](Br)OC1=S
barrier: 59.5 ± 0.7 kcal/mol

reactant: O=COC1C(=S)OCN1Br
product: OC1C(=S)OCN1Br.[C-]#[O+]
barrier: 64.0 ± 0.7 kcal/mol

reactant: O=COC1C(=S)OCN1Br
product: O=COC1=C(S)OCN1Br
barrier: 70.7 ± 0.7 kcal/mol

reactant: O=COC1C(=S)OCN1Br
product: O=COC(C=S)N(Br)C=O
barrier: 76.8 ± 0.7 kcal/mol

reactant: CC1=C[C@H](C)[C@@H]2O[C@H]12
product: C/C=C\C(C)=C/C=O
barrier: 41.0 ± 0.4 kcal/mol

reactant: CC1=C[C@H](C)[C@@H]2O[C@H]12
product: CC1=CC(C)CC1=O
barrier: 60.1 ± 2.0 kcal/mol

reactant: ClCC1=CC1.O=C1NOC2=C1C2
product: O=C1NO[C@H]2C[C@@]12[C@@H]1C/C1=C/Cl
barrier: 4.5 ± 0.8 kcal/mol

reactant: ClCC1=CC1.O=C1NOC2=C1C2
product: ClCC1(OC2=NOC3=C2C3)CC1
barrier: 16.6 ± 0.9 kcal/mol

reactant: C=C(CC)CC(C)C=O
product: C/C=C1/C[C@H](O)[C@H](C)C1
barrier: 43.3 ± 0.4 kcal/mol

reactant: C=C(CC)CC(C)C=O
product: C=C(CC)CO/C=C\C
barrier: 52.1 ± 0.4 kcal/mol

reactant: C=C(CC)CC(C)C=O
product: CCC1(C)CC(C)=CO1
barrier: 61.4 ± 0.4 kcal/mol

reactant: C=C(CC)CC(C)C=O
product: CCC1COC=C(C)C1
barrier: 64.7 ± 0.4 kcal/mol

reactant: C=N/C=C/BC.C=c1ooc(=S)c1=C
product: C=N/C=C/B(C)Cc1ooc(=S)c1C
barrier: 11.9 ± 1.0 kcal/mol

reactant: C=N/C=C/BC.C=c1ooc(=S)c1=C
product: C=N/C=C/B(C)SC1=C(C)C(=C)OO1
barrier: 13.2 ± 1.0 kcal/mol

reactant: C=N/C=C/BC.C=c1ooc(=S)c1=C
product: C=N/C=C/B(C)Cc1c(C)ooc1=S
barrier: 22.1 ± 1.0 kcal/mol

reactant: C=C(C)c1cc(=O)cco1
product: CC1=C2OC=CC(=O)C2C1
barrier: 51.1 ± 0.4 kcal/mol

reactant: C=C(C)c1cc(=O)cco1
product: C=C(C)C1=CC(O)=C=CO1
barrier: 65.4 ± 0.4 kcal/mol